Calculated barriers (gas phase, electronic energies; relative to separate molecules; closed-shell steps only)

product, barrier (kJ/mol)

Reactions of C1=CCC=C1.C=C(C)[SiH3]
C[C@@]1([SiH3])C[C@H]2C=C[C@@H]1C2	74 ± 3  ([4+2] cycloaddition)
CC(C)([SiH3])C1C=CC=C1	123 ± 3  (addition)
CC([SiH3])CC1C=CC=C1	124 ± 3  (addition)
C=C(C)[SiH2]C1C=CCC1	126 ± 3  (addition)
C=C([SiH3])CC1C=CCC1	151 ± 3  (addition)

---

Reactions of C=C/C=C/C=C.FB(F)F
C=C/C=C/C(F)CB(F)F	142 ± 3
C=C[C@@H](F)[C@@H](C=C)B(F)F	173 ± 3
C=CC(F)/C=C/CB(F)F	275 ± 3
C=CC(/C=C/CF)B(F)F	295 ± 3

---

Reactions of COc1ccc(/C=C(/C)C=O)cc1
COC1=CC2OC=C(C)C=C2C=C1	129 ± 2  (ring closure (ring of 6))
COC1=CC/C(=C\C(C)=C=O)C=C1	200 ± 2  ([1,5] hydrogen shift)
COC1=C[C@@H]2C(=O)[C@@H](C)C=C2C=C1	266 ± 3

---

Reactions of C1=CCC=C1.C=C/C=C\B(O)O
C=C[C@@H]1[C@H](B(O)O)[C@H]2C=C[C@@H]1C2	80 ± 4  ([4+2] cycloaddition)

---

Reactions of C/C(=C/CC#N)C(=O)O
CC(/C=C/C#N)=C(O)O	149 ± 3  ([1,5] hydrogen shift)
C/C=C/CC#N.O=C=O	299 ± 3  (loss of carbon dioxide)
N#CCC1CC1=C(O)O	332 ± 3
C/C(=C/C1C=N1)C(=O)O	337 ± 9

---

Reactions of C=CC=C.c1ccncc1
C=C[C@@H]1C[C@@H]2C=C[C@H]1C=N2	127 ± 3  ([4+2] cycloaddition)
C=C[C@@H]1C[C@@H]2C=C[C@H]1N=C2	128 ± 3  ([4+2] cycloaddition)
C1=CC[C@@H]2C=CN=C[C@@H]2C1	154 ± 3  ([4+2] cycloaddition)
C1=C[C@@H]2CC=CC[C@@H]2N=C1	154 ± 3  ([4+2] cycloaddition)
C=CC1CC2C=CN1C=C2	183 ± 3  ([4+2] cycloaddition)
C/C=C\Cc1cccnc1	192 ± 9  (addition)
C=C=CCC1C=CC=CN1	239 ± 3  (addition)
C=C=CCC1CC=CC=N1	254 ± 3  (addition)
C=CC(=C)C1C=CCC=N1	262 ± 3  (addition)
C=C=CCC1C=CN=CC1	262 ± 3  (addition)
C=C=CCC1C=CC=NC1	262 ± 3  (addition)
C=CC(=C)C1C=CCN=C1	265 ± 3  (addition)
C/C=C/Cc1cccnc1	314 ± 3  (addition)

---

Reactions of C=CC=C.Cl
C/C=C\CCl	127 ± 2  (addition)
C=CC(C)Cl	152 ± 2  (addition)
C/C=C/CCl	170 ± 1  (addition)
C=CCCCl	185 ± 1  (addition)
C=CC(=C)Cl.[H][H]	399 ± 2

---

Reactions of CC(C=N)NN.CCCC1=NN1
CC(C=N)NNC1=NN1.CCC	368 ± 4

---

Reactions of C=C/C=C\C.[SiH4]
CC/C=C\C[SiH3]	150 ± 2  (addition)
C/C=C\CC[SiH3]	218 ± 2  (addition)
C/C=C/C(C)[SiH3]	219 ± 2  (addition)
C=CC([SiH3])CC	245 ± 2  (addition)
C/C=C\C(C)[SiH3]	250 ± 2  (addition)

---

Reactions of C=CC/C=C\C=C\c1ccncc1
C/C=C/C=C\C=C\c1ccncc1	323 ± 4  ([1,3] hydrogen shift)

---

Reactions of C=C(C)/C=C(\C)C#CC
C=C(C#CC)C=C(C)C	158 ± 2  ([1,5] hydrogen shift)
CC#CC1(C)C=C(C)C1	186 ± 2  (ring closure (ring of 4))
CC=C=C(C)C1C=C1C	400 ± 2

---

Reactions of CC(S)(CO)C(Cl)=C=O
C[C@@]1(CO)SC(=O)[C@H]1Cl	157 ± 3
C[C@@]1(CO)S[C@]1(Cl)C=O	160 ± 9
CC1(S)COC(O)=C1Cl	171 ± 3
C[C@@]1(S)COC(=O)[C@H]1Cl	191 ± 3
C[C@@]1(CO)S[C@@H]1Cl.[C-]#[O+]	201 ± 3  (loss of carbon monoxide)
C/C(S)=C(\Cl)C=O.C=O	224 ± 3  (loss of formaldehyde)
C/C(S)=C(/Cl)C=O.C=O	227 ± 3  (loss of formaldehyde)
CC(=S)CO.OC#CCl	255 ± 3
CC1(CO)SC(O)=C1Cl	265 ± 3
CC(=O)/C(Cl)=C(/S)CO	286 ± 3  ([1,3] shift of a group)
CC(=S)C(Cl)=C=O.CO	319 ± 9  (loss of methanol)